Cc1ccc(CS)cc1 with 5 partners: lowest computed barriers found (gas phase, electronic energies; reactants and products apart; machine-learned potential, ±4 kJ/mol)

| partner | products | barrier (kJ/mol) | reaction energy (kJ/mol) |
|---|---|---|---|
| methyl vinyl ether | CO[C@@H]1C[C@H]2C=C(CS)[C@@H]1C=C2C | 159 | +8 |
| furan | C[C@]12C=C[C@](CS)(C=C1)[C@@H]1C=CO[C@@H]12 | 168 | +60 |
| hydrogen chloride | CC1=CC=C(CS)C(Cl)C1 | 174 | +45 |
| boron trifluoride | Cc1ccc(CSB(F)F)cc1.F | 126 | +73 |
| imidazole | CC1=C[C@@H]2C(CS)=C[C@H]1[C@H]1NC=N[C@H]12 | 174 | +58 |